Isomers, calculated energies in kcal/mol (gas phase, no zero-point energy; best shapes found; ±0.6 kcal/mol)

| isomer | energy |
|---|---|
| CC[C@@H](C)/C(=N/C)[C@@H](C)O | 0.0 |
| CC/C(C)=C(\NC)C(C)O | 1.6 |
| CC[C@@H](C)/C(=[NH+]/C)[C@H](C)[O-] | 34.1 |

---

| isomer | energy |
|---|---|
| O=C1CCC(O)CN1 | 0.0 |
| CNC(=O)CCC=O | 7.2 |
| OC1=NCC(O)CC1 | 9.7 |
| O[C@@]12CC[C@@H](CN1)O2 | 16.5 |
| OC1=CCC(O)CN1 | 19.9 |
| N=CC(O)CCC=O | 29.8 |
| [O-]C1=CCC(O)C[NH2+]1 | 39.7 |